Easiest reactions found, calculated (electronic energies, gas phase; machine-learned potential)

reactant: CC[C@]1([C@@H](C)Br)C=N1
product: C/C=C(\C=N)C(C)Br
reaction energy: -23 ± 1 kcal/mol
barrier: 50 ± 2 kcal/mol

reactant: CC[C@]1([C@@H](C)Br)C=N1
product: CC/C(C=N)=C(\C)Br
reaction energy: -24 ± 1 kcal/mol
barrier: 53 ± 2 kcal/mol